[1,5] hydrogen shift, calculated barrier and reaction energy (gas phase, electronic energies; closed-shell steps only; machine-learned potential)

barrier, reaction energy in eV
C=N/C(=C/N)OC → C/N=C(/C=N)OC: 3.20 ± 0.02, -0.17 ± 0.02
C=C=C(C=S)N=C → C#C/C(=C\S)N=C: 1.17 ± 0.02, -0.17 ± 0.02
C=C/C(=C(/C)F)C(C)C → C=C(F)/C(=C\C)C(C)C: 2.79 ± 0.03, +0.02 ± 0.03
C/C(O)=C\C(F)=S → C=C(O)/C=C(/F)S: 1.34 ± 0.02, +0.62 ± 0.02
SCc1ccccc1 → SC=C1C=CCC=C1: 4.19 ± 0.03, +1.09 ± 0.02
CC1=C(C=O)CC1 → C=C1CC/C1=C/O: 1.60 ± 0.01, +0.45 ± 0.01
C/N=C(/C)C#CCC(N)N → C=NC(C)=C=CCC(N)N: 1.95 ± 0.03, +0.31 ± 0.03
FC1=C=CC=C1S → FC1=CC=CC1=S: 2.07 ± 0.09, -2.82 ± 0.09
N/C=C(/C=N/O)N=S → N=CC(/C=N/O)=N\S: 0.21 ± 0.02, -0.10 ± 0.03
FC1=C=CC=C1S → FC1=C(S)C=C=C1: 2.55 ± 0.09, -0.04 ± 0.09
NC#CC1=CCC1(N)O → N=C=C=C1CCC1(N)O: 3.02 ± 0.03, +0.01 ± 0.03
SCc1ccco1 → [S-]CC1=CCC=[O+]1: 3.43 ± 0.02, +2.89 ± 0.09
C=NNC/C(F)=N\C(C)=O → C=NN/C=C(F)/N=C(/C)O: 1.51 ± 0.03, +0.35 ± 0.03
ON=C=C(F)/N=C1\CC(Cl)S1 → O/N=C/C(F)=N\C1=CC(Cl)S1: 1.13 ± 0.03, -0.71 ± 0.03
COC(=O)C1=C(OC)C1 → COC1=CC/1=C(\O)OC: 2.77 ± 0.02, +1.70 ± 0.02